Substituent effects on [R]CC(=O)OC(C)=O with silane, calculated (gas phase, no zero-point energy; relative to separate molecules; lowest routes found; ±3 kJ/mol)

R = trifluoromethoxy: CC(=O)OC(=O)COC(F)(F)F.[SiH4] → CC(=O)O[SiH3].O=CCOC(F)(F)F

barrier, kJ/mol
CC(=O)OC(=O)CCCl.[SiH4] → CC(=O)O[SiH3].O=CCCCl: 129
CC(=O)OC(=O)CCCO.[SiH4] → CC(=O)O[SiH3].O=CCCCO: 137
CC(=O)OC(=O)CF.[SiH4] → CC(=O)O[SiH3].O=CCF: 154
CC(=O)OC(=O)CC1CO1.[SiH4] → CC(=O)O[SiH3].O=CCC1CO1: 169
COC(=O)CC(=O)OC(C)=O.[SiH4] → CC(=O)O[SiH3].COC(=O)CC=O: 173
C#CCC(=O)OC(C)=O.[SiH4] → C#CCC=O.CC(=O)O[SiH3]: 176
CC(=O)OC(=O)COC(F)(F)F.[SiH4] → CC(=O)O[SiH3].O=CCOC(F)(F)F: 177
CC(=O)OC(=O)CN(C)C.[SiH4] → CC(=O)O[SiH3].CN(C)CC=O: 178
CC(=O)OC(=O)CCC#N.[SiH4] → CC(=O)O[SiH3].N#CCCC=O: 190